Loss of fluoromethane: 4 computed examples (gas phase, no zero-point energy; products apart; closed-shell steps only; from a machine-learned potential, ±0.5 kcal/mol)

reaction energy in kcal/mol
N/C=C\C(=O)CF>>CF.N=CC=C=O  35
CN(PO)C(=O)F>>CF.O=C=NPO  22
C=C(C)C(C)(O)CF>>C=C(C)C(C)=O.CF  11
CS[C@]1(C)C[C@@]1(O)CF>>CF.CSC1(C)CC1=O  28